Calculated reactions, lowest barriers found (electronic energies, gas phase; products apart; closed-shell steps only; machine-learned potential)

{"reactant": "C[C@H](C(C)(C)C)[C@]1(C)C=N1", "reactions_kcal_mol": [{"product": "C/C(C=N)=C(\\C)C(C)(C)C", "barrier": 47.0, "reaction_energy": -20.8, "error": 2.1}]}

---

{"reactant": "C/C(S)=C(\\N)N(C)CO", "reactions_kcal_mol": [{"product": "C/N=C(\\N)C(C)S.C=O", "barrier": 22.7, "reaction_energy": 5.9, "error": 0.6, "type": "loss of formaldehyde"}, {"product": "C/C(S)=C(\\[NH-])[NH+](C)CO", "barrier": 44.2, "reaction_energy": 22.9, "error": 0.6, "type": "[1,3] hydrogen shift"}]}

---

{"reactant": "CC1CNC2=C1CCO2", "reactions_kcal_mol": [{"product": "CC1CNC(=O)C12CC2", "barrier": 43.8, "reaction_energy": -22.5, "error": 2.1, "type": "[1,3] shift of a group"}, {"product": "CC1=C2CCO[C-]2[NH2+]C1", "barrier": 74.0, "reaction_energy": 53.2, "error": 0.7, "type": "hydrogen shift"}, {"product": "C.C1=C2CCOC2=NC1", "barrier": 74.4, "reaction_energy": 4.0, "error": 0.6, "type": "loss of methane"}, {"product": "C[C@H]1CN=C2OCC[C@H]21", "barrier": 77.7, "reaction_energy": -14.0, "error": 0.7}, {"product": "C[C@H]1CN=C2OCC[C@@H]21", "barrier": 78.2, "reaction_energy": -14.4, "error": 0.7}, {"product": "C=C(C)C1CCOC1=N", "barrier": 83.2, "reaction_energy": -9.6, "error": 0.6}]}

---

{"reactant": "C/C(=C\\SC(C)ON)N=C=N", "reactions_kcal_mol": [{"product": "C=CON.CC(C=S)N=C=N", "barrier": 49.1, "reaction_energy": 30.3, "error": 0.8}, {"product": "C/C(CSC(C)ON)=N/C#N", "barrier": 52.4, "reaction_energy": -7.2, "error": 0.8, "type": "[1,5] hydrogen shift"}, {"product": "C=C=CSC(C)ON.N#CN", "barrier": 70.1, "reaction_energy": 33.1, "error": 0.8}, {"product": "C/C(=N/C=N)[C@H]1S[C@]1(C)ON", "barrier": 76.7, "reaction_energy": 2.4, "error": 0.8}]}